Isomers by computed energy, kcal/mol (gas phase, no zero-point energy; best shapes found; machine-learned potential)

isomer,energy
C/C=C(/C)C=C(C)C,0.0
C/C=C(\C)C=C(C)C,1.4 ± 0.4
CC1=CC(C)(C)C1C,8.2 ± 0.3

isomer,energy
CNC(=O)CS(C)=O,0.0
C/N=C(/O)CS(C)=O,18.3 ± 0.6
[CH2-][S+](C)OC(=O)NC,23.9 ± 0.6
CN/C(O)=C\S(C)=O,25.4 ± 0.6
CN/C([O-])=C\[S+](C)O,27.3 ± 0.6
[CH2-][S+](O)CC(=O)NC,30.3 ± 0.6

isomer,energy
COc1cc(=O)[nH]c(=O)[nH]1,0.0
COC1=NC(=O)NC(=O)C1,5.1 ± 0.7
COc1cc(O)nc(=O)[nH]1,10.9 ± 0.7
COC1=CC(=O)[NH2+]C([O-])=N1,38.0 ± 0.7
C[OH+]c1cc(=O)[nH]c([O-])n1,58.2 ± 0.7

isomer,energy
C=C(N)C(=O)C=N,0.0
N=C1CO/C1=C/N,23.0 ± 0.5
N=CC1=C(N)CO1,29.1 ± 0.5
COC(=C=N)C=N,33.1 ± 0.5
N/C=C1/OC=C1N,37.8 ± 0.5

isomer,energy
CNC(=O)Cc1cccs1,0.0
C/N=C(/O)Cc1cccs1,15.2 ± 0.7
CNC(=O)[C@@H]1[C@H]2C=CS[C@H]21,23.5 ± 0.7
C[NH2+]/C([O-])=C\c1cccs1,38.4 ± 0.7
CNC(=O)C=C=C/C=C\S,47.4 ± 0.7

isomer,energy
C[Si](C)(C)CNC(=O)CS,0.0
C[Si](C)(C)COC(=N)CS,18.6 ± 0.7
C[Si]1(C)CNC(CS)OC1,30.9 ± 0.7